Calculated reactions (gas phase, electronic energies; relative to separate molecules; ±0.6 kcal/mol)

product, barrier (kcal/mol)

**C#CCCC=O.C#N**
N=CC=C=CCC=O	34  (addition)
C#CC/C=C\OC=N	39  (addition)
C=NC=C=CCC=O	45  (addition)


**C#N.O=CCB(O)O**
N=CO/C=C\B(O)O	42  (addition)
N=COB(O)CC=O	55  (addition)